[1,5] shift of a group: 12 computed examples (gas phase, electronic energies; closed-shell steps only; machine-learned potential)

(reaction energy; eV)
C/C=C(\N)N=C1CC1 → C=C1CC(C)C(N)=N1: -2.16 ± 0.02
C=N/C(=N\NC)ON → CC/N=C(\N=N)ON: 0.00 ± 0.02
O=C(F)C#C/N=C1\CO1 → O=C1CC(C(=O)F)=C=N1: -0.57 ± 0.03
C=N/C(C)=C\PCC → CCC/N=C(/C)C=P: -0.01 ± 0.02
CC/C(=C(/C)C=O)C(F)CC → C=C(/C(C)=C\OC)C(F)CC: 0.97 ± 0.03
C=C1N=C(C)SN1 → CC(=S)/N=C1/CN1: 1.28 ± 0.02
CC(=O)C(=C=C=C=N)NO → CC(=O)C(=N)C#CC(=N)O: -2.53 ± 0.03
C=C/C=C\[C@H]1C[C@@H]1C → CC1C=CC=CCC1: -1.05 ± 0.01
C#C/C=C\[C@H]1C[C@@H]1OC(C)=O → CC(=O)OC1C=CC=C=CC1: -0.46 ± 0.02
C=C1C=C(O)OC2COCN12 → O=C(O)/C=C1/CC2COCN12: -0.39 ± 0.03
CS/C=C(/Cl)N=O → CO/N=C(/Cl)C=S: -0.10 ± 0.02
CC/N=C(/C)C(N)=O → C=N/C(C)=C(/N)OC: 1.69 ± 0.03